Computed reactions and their energies (electronic energies, gas phase; products apart; closed-shell steps only)

C=CCO/C=C/c1cccs1
→ C=CCC(C=O)c1cccs1: reaction energy -14.5 ± 0.8 kcal/mol  ([3,3] sigmatropic shift)
→ C=C=C.O=CCc1cccs1: reaction energy 21.0 ± 0.8 kcal/mol


C=COCC(=C)c1ccc(C)cc1
→ C=C(CCC=O)c1ccc(C)cc1: reaction energy -18.2 ± 0.5 kcal/mol  ([3,3] sigmatropic shift)
→ C=C(C)c1ccc(C)cc1.C=C=O: reaction energy 3.0 ± 0.5 kcal/mol  (loss of ketene)


C/C(CO)=C(/C)CN=O
→ CC(/C=[NH+]\[O-])=C(/C)CO: reaction energy -7.3 ± 0.6 kcal/mol  ([1,2] hydrogen shift)
→ C/C(=C/O)C1(C)CN1O: reaction energy 1.7 ± 0.6 kcal/mol
→ C=C(C)C(=C)CN=O.O: reaction energy 8.1 ± 0.6 kcal/mol  (loss of water)
→ C[C@@H](CN=O)[C@@]1(C)CO1: reaction energy 8.3 ± 0.6 kcal/mol
→ C/C=C(/C)CN=O.C=O: reaction energy 18.3 ± 0.6 kcal/mol  (loss of formaldehyde)


NCC1C=COC1
→ NC[C@@H]1C[C@@H]1C=O: reaction energy 4.5 ± 0.5 kcal/mol  ([1,3] shift of a group)
→ C1=CCOC1.C=N: reaction energy 26.9 ± 0.5 kcal/mol
→ C/C(=C\C=O)CN: reaction energy -3.6 ± 0.5 kcal/mol
→ C=C1C=COC1.N: reaction energy 9.7 ± 0.5 kcal/mol  (loss of ammonia)
→ C1N[C@@H]2C[C@H]1CO2: reaction energy -8.8 ± 0.5 kcal/mol
→ NCC/C=C\C=O: reaction energy 0.3 ± 0.5 kcal/mol


C=CCO/C=C/C(=O)O
→ C=CCC(C=O)C(=O)O: reaction energy -11.2 ± 0.4 kcal/mol  ([3,3] sigmatropic shift)
→ C=CC.O=C=CC(=O)O: reaction energy 4.5 ± 0.4 kcal/mol  (loss of propene)
→ C=C=C.O=CCC(=O)O: reaction energy 23.7 ± 0.4 kcal/mol
→ C=CCOC=C.O=C=O: reaction energy -0.6 ± 0.4 kcal/mol  (loss of carbon dioxide)
→ C=C[C@@H]1O[C@H]1C=C(O)O: reaction energy 24.7 ± 0.4 kcal/mol
→ C=C[C@@H]1O[C@@H]1C=C(O)O: reaction energy 24.5 ± 0.4 kcal/mol
→ C=CCOC=C=C(O)O: reaction energy 44.8 ± 0.4 kcal/mol  ([1,3] hydrogen shift)
→ C=CCOC=C=C=O.O: reaction energy 44.7 ± 0.4 kcal/mol  (loss of water)
→ O=C(O)CC1C=CCO1: reaction energy -14.0 ± 0.4 kcal/mol


CC(C=O)/N=C/F
→ CC1=NC(F)OC1: reaction energy -13.4 ± 0.5 kcal/mol
→ CC(=C/[O-])/[NH+]=C/F: reaction energy 20.7 ± 0.5 kcal/mol  ([1,2] hydrogen shift)
→ CC(=C\O)/N=C/F: reaction energy 4.5 ± 0.5 kcal/mol  ([1,3] hydrogen shift)
→ C/C=C/O.N#CF: reaction energy 33.6 ± 0.5 kcal/mol
→ C/C=C\O.N#CF: reaction energy 33.5 ± 0.5 kcal/mol
→ C=CC=O.N=CF: reaction energy 16.4 ± 0.5 kcal/mol
→ CC1COC(F)=N1: reaction energy -11.4 ± 0.5 kcal/mol


C=C(O)CO/C=C\c1cccs1
→ C=C(O)CC(C=O)c1cccs1: reaction energy -14.9 ± 0.8 kcal/mol  ([3,3] sigmatropic shift)


C=C(CC#N)CO/C=C/CC#N
→ C=C(CC#N)CC(C=O)CC#N: reaction energy -17.6 ± 0.8 kcal/mol  ([3,3] sigmatropic shift)